Isomers, calculated energies in kJ/mol (gas phase, electronic energies; best shapes found; ±2 kJ/mol)

| isomer | energy |
|---|---|
| C=CC(C=O)CN | 0 |
| C=C/C(=C/N)CO | 3 |
| C=C/C(=C\N)CO | 9 |
| C=CC1(CO)CN1 | 75 |
| C=CC1(CN)CO1 | 78 |
| C=C=C(CN)CO | 81 |